Reactions found by calculation (gas phase, no zero-point energy; ±0.5 kcal/mol)

C[C:4](C)(C)[CH:1]1CC[C+:2]1CC[OH:3]>>C[C:4](C)(C)[C@@:2]12CC[C@@H:1]1[OH+:3]CC2
broken C1-C4; formed C1-O3, C2-C4
barrier 14 kcal/mol, ΔE -16 kcal/mol